Isomers by computed energy, kcal/mol (gas phase, no zero-point energy; best shapes found; machine-learned potential, ±0.6 kcal/mol)

isomer,energy
CCC1=NC(CC)CC1,0.0
C/C=C(CC)/N=C/CC,20.3
C=CC(CC)/N=C/CC,24.2
CC/C=N/[C@@H]1CC[C@H]1C,25.9
C=CC(CC)N/C=C/C,29.5

---

isomer,energy
CO[C@@H]1CC[C@H](N)C[C@@H]1C,0.0
CO[C@@H]1CCC[C@H]1CCN,9.1
CO[C@@H]1CCNCC[C@@H]1C,15.0
C=C[C@@H](OC)[C@@H](C)CCN,25.1

---

isomer,energy
CSC(F)C=[N+]([O-])[O-],0.0
CSC(F)[C]N([O-])O,32.1
[CH2-][SH+]C(F)C=[N+]([O-])[O-],53.4

---

isomer,energy
CCN(C)CC(=O)Cl,0.0
CCN1CC(O)(Cl)C1,16.6
CCN1CC1(O)CCl,18.7

---

isomer,energy
C[C@@H]1CSC[C@@H](CO)N1C,0.0
C=NC(C)CSCCCO,10.0
C=C(CO)N(C)C(C)CS,14.1

---

isomer,energy
CC/C=C1\CSCC1=O,0.0
CC/C=C(\C)C(=O)C=S,19.7
C/C(=C(/O)C=S)C1CC1,27.8
CC/C=C(\C)C(O)=C=S,34.8

---

isomer,energy
CNN1CC1C#N,0.0
C/N=N/CC=C=N,3.9
CNN1CC1=C=N,39.1
C=C(C#[NH+])[N-]NC,43.0
C[NH2+]N1C[C-]1C#N,49.1

---

isomer,energy
C=C(/N=C/CC)C(C)=S,0.0
C=C/C=N\C(C)C(C)=S,4.3
CC(=S)/C(C)=N/C1CC1,5.9

---

isomer,energy
BrC1=CCCC=C1,0.0
C=C1CCC=C1Br,1.1
C=C=C(Br)CC=C,36.5
C=CCCC#CBr,43.1

---

isomer,energy
CN(O)C(=S)C(F)N=C=O,0.0
CN(O)C1SC(=O)N=C1F,1.6
CN(O)c1sc(=O)[nH]c1F,3.1
CN(O)/C(S)=C(\F)N=C=O,19.3
CN1O[C@@]1(S)[C@@H](F)N=C=O,22.0